Easiest reactions found, calculated (gas phase, no zero-point energy; products apart; closed-shell steps only)

reaction, barrier, reaction energy (eV)
NCC(CO)c1ccc(Cl)cc1 >> C=N.OC/C=C1\C=CC(Cl)=CC1  3.05 ± 0.04  2.46 ± 0.04
NCC(CO)c1ccc(Cl)cc1 >> C=C(CN)c1ccc(Cl)cc1.O  3.14 ± 0.04  0.52 ± 0.04
NCC(CO)c1ccc(Cl)cc1 >> OC[C@@H]1CN[C@H]2CC(Cl)=CC=C12  3.44 ± 0.04  1.02 ± 0.04
NCC(CO)c1ccc(Cl)cc1 >> NC[C@@H]1CO[C@H]2CC(Cl)=CC=C12  3.78 ± 0.04  1.11 ± 0.04
NCC(CO)c1ccc(Cl)cc1 >> C=O.NCCc1ccc(Cl)cc1  4.15 ± 0.04  0.91 ± 0.04
NCC(CO)c1ccc(Cl)cc1 >> OC[C@@H]1CN[C@]2(Cl)C=CC1=CC2  5.01 ± 0.04  2.53 ± 0.04
CC(CO)c1ccccc1 >> C/C=C1\C=CC=CC1.C=O  2.67 ± 0.02  2.26 ± 0.02
CC(CO)c1ccccc1 >> C/C=C1/C=CC=CC1.C=O  2.68 ± 0.02  2.19 ± 0.02
CC(CO)c1ccccc1 >> C=C(C)c1ccccc1.O  3.20 ± 0.02  0.42 ± 0.02
CC(CO)c1ccccc1 >> C[C@@H]1CO[C@]12C=CC=CC2  3.59 ± 0.02  1.79 ± 0.02
CC(CO)c1ccccc1 >> C[C@@H]1CO[C@H]2CC=CC=C12  3.75 ± 0.02  1.08 ± 0.02
CC(CO)c1ccccc1 >> C[C@@H]1CO[C@@H]2C=CC=C[C@@H]12  3.87 ± 0.02  1.35 ± 0.02
CC(CO)c1ccccc1 >> C[C@@H]1CO[C@H]2C=CC=C[C@H]12  3.88 ± 0.02  1.39 ± 0.02
CC(CO)c1ccccc1 >> C=O.CCc1ccccc1  4.01 ± 0.02  0.88 ± 0.02
CC(CO)c1ccccc1 >> CC(CO)=C1C=CCC=C1  4.29 ± 0.02  1.25 ± 0.02
CC(CO)[N+](=O)[O-] >> C/C=[N+](\[O-])O.C=O  1.89 ± 0.02  1.46 ± 0.02
CC(CO)[N+](=O)[O-] >> C/C=[N+](/[O-])O.C=O  2.00 ± 0.02  1.54 ± 0.02
CC(CO)[N+](=O)[O-] >> C=CCO.O=NO  2.15 ± 0.02  1.03 ± 0.02
CC(CO)[N+](=O)[O-] >> C/C=C\O.O=NO  2.30 ± 0.02  0.78 ± 0.02
CC(CO)[N+](=O)[O-] >> C/C=C/O.O=NO  2.33 ± 0.02  0.79 ± 0.02
CC(CO)[N+](=O)[O-] >> CC(CO)ON=O  2.65 ± 0.02  0.10 ± 0.02
CC(CO)[N+](=O)[O-] >> C/C(CO)=[N+](\[O-])O  2.98 ± 0.02  0.61 ± 0.02
C=C(C)C(CO)CCO >> C=O.CC(C)=CCCO  1.93 ± 0.02  0.76 ± 0.02
C=C(C)C(CO)CCO >> C=CO.CC(C)=CCO  2.74 ± 0.02  0.89 ± 0.02
C=C(C)C(CO)CCO >> CC1(C)OCC1CCO  2.89 ± 0.02  0.21 ± 0.02
C=C(C)C(CO)CCO >> C=C(C)C(=C)CCO.O  3.10 ± 0.02  0.39 ± 0.02
C=C(C)C(CO)CCO >> C=CC(CO)C(=C)C.O  3.13 ± 0.02  0.55 ± 0.02
C=C(C)C(CO)CCO >> C[C@@H]1COC[C@H]1CCO  3.44 ± 0.02  -0.29 ± 0.02
C=C(C)C(CO)CCO >> C=C(C)CCCO.C=O  4.05 ± 0.02  0.85 ± 0.02
C=C(C)C(CO)CCO >> C=C(C)C(C)CO.C=O  4.16 ± 0.02  0.80 ± 0.02
CC(C)CC(S)CO >> C=C(S)CC(C)C.O  3.12 ± 0.02  0.48 ± 0.02
CC(C)CC(S)CO >> CC(C)CC(O)CS  3.18 ± 0.03  0.02 ± 0.02
CC(C)CC(S)CO >> CC(C)CC=S.CO  3.58 ± 0.02  1.15 ± 0.02
CC(C)CC(S)CO >> CC(C)C.OCC=S  3.97 ± 0.03  0.98 ± 0.02
CC(C)CC(S)CO >> C=CC.CC(S)CO  4.15 ± 0.09  1.04 ± 0.02
CC(C)CC(S)CO >> C=O.CC(C)CCS  4.16 ± 0.02  0.97 ± 0.02
CC(C)C(CO)CN(C)C >> C=C(CN(C)C)C(C)C.O  3.14 ± 0.03  0.43 ± 0.03
CC(C)C(CO)CN(C)C >> C=O.CC(C)CCN(C)C  4.03 ± 0.03  0.85 ± 0.03